Calculated start, saddle point and product (gas phase, no zero-point energy; ±0.6 kcal/mol)

CCCC[C@@H](C)[C@H](C)F → C=CC(C)CCCC.F (loss of hydrogen fluoride)

26
reactant, positions in Å
C 0.4 -3.3 0.8
C 1.5 -2.3 0.9
C 1.3 -1.1 0.1
C 0.0 -0.3 0.4
C -0.0 1.1 -0.2
C 0.0 1.0 -1.7
C -1.3 1.8 0.2
C -1.4 3.2 -0.2
F -1.4 1.7 1.6
H 0.2 -3.6 -0.3
H 0.6 -4.3 1.3
H -0.6 -2.9 1.2
H 1.6 -2.0 2.0
H 2.5 -2.8 0.6
H 1.3 -1.4 -1.0
H 2.2 -0.4 0.2
H -0.0 -0.2 1.5
H -0.8 -0.9 0.1
H 0.8 1.7 0.2
H 1.0 0.6 -2.1
H -0.7 0.4 -2.1
H -0.1 2.0 -2.2
H -2.2 1.2 -0.2
H -0.5 3.8 0.2
H -1.5 3.3 -1.3
H -2.3 3.7 0.3

26
transition state, 59.0 kcal/mol above the reactant
C 0.5 -3.3 0.6
C 1.5 -2.3 0.9
C 1.3 -1.0 0.0
C 0.1 -0.3 0.4
C -0.1 1.0 -0.4
C -0.4 0.8 -1.9
C -1.2 1.9 0.1
C -1.3 3.3 -0.1
F -0.7 2.1 2.0
H 0.5 -3.6 -0.4
H 0.7 -4.2 1.2
H -0.5 -3.0 0.9
H 1.5 -2.0 1.9
H 2.5 -2.7 0.7
H 1.3 -1.3 -1.0
H 2.2 -0.4 0.1
H 0.1 0.0 1.4
H -0.8 -0.9 0.2
H 0.8 1.6 -0.3
H 0.4 0.2 -2.4
H -1.3 0.2 -2.0
H -0.5 1.7 -2.5
H -2.1 1.3 0.4
H -0.9 3.1 1.1
H -0.5 3.7 -0.6
H -2.3 3.8 -0.1

26
product, 11.2 kcal/mol relative to the reactant
C 0.5 -3.2 0.8
C 1.6 -2.1 0.8
C 1.3 -1.0 -0.2
C 0.0 -0.2 0.1
C -0.2 1.1 -0.7
C -0.4 0.7 -2.2
C -1.3 1.9 -0.2
C -1.3 3.2 0.1
F -0.7 2.0 2.9
H 0.4 -3.7 -0.1
H 0.8 -4.0 1.6
H -0.5 -2.8 1.1
H 1.7 -1.6 1.8
H 2.5 -2.5 0.6
H 1.2 -1.4 -1.2
H 2.1 -0.3 -0.2
H 0.1 0.1 1.2
H -0.9 -0.8 0.0
H 0.7 1.7 -0.7
H 0.5 0.1 -2.6
H -1.3 0.1 -2.3
H -0.5 1.6 -2.8
H -2.3 1.3 -0.2
H -1.0 2.2 2.0
H -0.4 3.7 0.1
H -2.2 3.7 0.4

Bond lengths, start to saddle to product (Å; atoms in order): C7–F9 1.40, 1.99, 3.19; C8–H24 1.09, 1.28, 2.15; F9–H24 2.64, 1.33, 0.93